Calculated reaction energies (electronic energies, gas phase; products apart; closed-shell steps only; ±3 kJ/mol)

From O=[N+]([O-])[C@H]1CCC=C[C@H]1Cl
* ClC1C=CCC=C1.O=NO, ΔE = 69 kJ/mol
* [O-]/[N+](O)=C1\CCC=CC1Cl, ΔE = 48 kJ/mol  ([1,3] hydrogen shift)
* O=NO[C@H]1CCC=C[C@H]1Cl, ΔE = 8 kJ/mol  ([1,2] shift of a group)
* [O-]/[N+]1=C/C(Cl)/C=C\CCO1, ΔE = 134 kJ/mol  ([1,3] shift of a group)